Computed reactions, easiest found (electronic energies, gas phase; reactants and products apart; closed-shell steps only)

reaction, barrier, reaction energy (kcal/mol)
CC(C)=C(C)CS -> C=C(C)C(=C)C.S | 52 ± 1 | 17 ± 1
CC(C)=C(C)CS -> CC(C)C1(C)CS1 | 53 ± 1 | -5 ± 1
CC(C)=C(C)CS -> C=S.CC=C(C)C | 76 ± 1 | 27 ± 1
CC(C)=C(C)CS -> C/C(=C\S)C(C)C | 79 ± 1 | -1 ± 1
OC(F)[SiH3].SC1=NCC1 -> O[C@@H](F)[SiH2]N1CC[C@@H]1S | 44 ± 1 | -38 ± 1
C=C1CP2C[C@@]12[C@H](C)CC -> C=C(C)[C@]1([C@H](C)CC)C=P1 | 64 ± 1 | 20 ± 1
C=C1CP2C[C@@]12[C@H](C)CC -> CCC(C)C1=C(C)C=PC1 | 68 ± 2 | -22 ± 1